Lowest calculated barriers found (gas phase, electronic energies; products apart; closed-shell steps only; machine-learned potential)

Reactant: CCN(S)C[SiH2]C
Product: C=NCC.C[SiH2]S
Barrier: 59.2 ± 0.5 kcal/mol
Reaction energy: -9.9 ± 0.5 kcal/mol

Reactant: CCN(S)C[SiH2]C
Product: CC[NH+](S)C[SiH-]C
Barrier: 63.1 ± 0.5 kcal/mol
Reaction energy: 59.0 ± 0.5 kcal/mol

Reactant: CCN(S)C[SiH2]C
Product: CCN(S)[SiH](C)C
Barrier: 75.6 ± 0.5 kcal/mol
Reaction energy: -31.5 ± 0.5 kcal/mol

Reactant: CCC1=C(SC)CC=C1
Product: CCC1=CCC=C1SC
Barrier: 30.9 ± 0.6 kcal/mol
Reaction energy: 1.0 ± 0.6 kcal/mol

Reactant: CCC1=C(SC)CC=C1
Product: CCC1=CC=CC1SC
Barrier: 31.3 ± 0.6 kcal/mol
Reaction energy: 1.4 ± 0.6 kcal/mol

Reactant: CCC1=C(SC)CC=C1
Product: CCC1=CCCC12CS2
Barrier: 69.8 ± 0.6 kcal/mol
Reaction energy: -1.1 ± 0.6 kcal/mol

Reactant: OC1=CC[C@@H]2C[C@H]2C1
Product: OC1=CCCCC=C1
Barrier: 48.4 ± 2.0 kcal/mol
Reaction energy: -33.3 ± 0.3 kcal/mol